Easiest reactions found, calculated (gas phase, no zero-point energy; relative to separate molecules; products apart, ions in contact; machine-learned potential)

reaction, barrier, reaction energy (kJ/mol)
CO[C@]1(N)C=CC[C@H](Cl)O1 -> COC1(N)C=CC=CO1.Cl | 171 ± 3 | 50 ± 3
CO[C@]1(N)C=CC[C@H](Cl)O1 -> C=O.NC1=CCCC(Cl)O1 | 199 ± 3 | 50 ± 3
CO[C@]1(N)C=CC[C@H](Cl)O1 -> CO.N=C1C=CCC(Cl)O1 | 205 ± 3 | 43 ± 3
CO[C@]1(N)C=CC[C@H](Cl)O1 -> CO.NC1=CC=CC(Cl)O1 | 219 ± 3 | 56 ± 3
CO[C@]1(N)C=CC[C@H](Cl)O1 -> COC(N)(O)/C=C\C=C\Cl | 320 ± 3 | 50 ± 3
CC(P)(Cl)CN -> C=C(P)CN.Cl | 197 ± 2 | 85 ± 2
CC(P)(Cl)CN -> CC(=P)CN.Cl | 204 ± 2 | 70 ± 2
CC(P)(Cl)CN -> CC(CN)=[PH2]Cl | 209 ± 2 | 77 ± 2
CC(P)(Cl)CN -> C/C(P)=C/N.Cl | 215 ± 2 | 49 ± 2
CC(P)(Cl)CN -> CC(=P)Cl.CN | 326 ± 9 | 106 ± 2
CC(P)(Cl)CN -> C=N.CC(P)Cl | 439 ± 2 | 105 ± 2
C=C(C)C=N.c1ccncc1 -> C=C(C)[C@H]1N[C@@H]2C=C[C@H]1N=C2 | 151 ± 3 | 58 ± 3
C=C(C)C=N.c1ccncc1 -> C=C(C=N)CC1CC=CC=N1 | 214 ± 3 | 41 ± 3
C=C(C)C=N.c1ccncc1 -> CC(C)=CNc1ccccn1 | 244 ± 3 | -104 ± 3
BC1CC(CN=O)=N1 -> B/C=N\C(=C)CN=O | 35 ± 2 | -22 ± 2
BC1CC(CN=O)=N1 -> O=NCC1=NBCC1 | 86 ± 2 | -212 ± 2
BC1CC(CN=O)=N1 -> O=NC[C@H]1C[C@@H]2BN12 | 88 ± 3 | 2 ± 2
BC1CC(CN=O)=N1 -> BN1C=CC1CN=O | 181 ± 2 | -112 ± 2
BC1CC(CN=O)=N1 -> BC1CC(/C=N\O)=N1 | 248 ± 2 | -71 ± 2
C=CC#C[C@H]1O[C@]1(C)CO -> C=CC=C=COC(=C)CO | 216 ± 2 | 11 ± 2
C=CC#C[C@H]1O[C@]1(C)CO -> C=CC#CC(=O)C(C)CO | 273 ± 9 | -87 ± 2
C=CC#C[C@H]1O[C@]1(C)CO -> C=CC#CC(O)C(=C)CO | 274 ± 2 | -14 ± 2
C=CC#C[C@H]1O[C@]1(C)CO -> C=C=C=C=CC(C)(O)CO | 288 ± 2 | 25 ± 2
C=CC#C[C@H]1O[C@]1(C)CO -> C=CC#CC(O)/C(C)=C\O | 288 ± 2 | -42 ± 2
C=CC#C[C@H]1O[C@]1(C)CO -> C=CC#C[C@H]1O[C@H]1C.C=O | 389 ± 2 | 101 ± 2
CS(=O)(=O)C=N.S -> CS(=O)(=O)C=[NH2+].[SH-] | 134 ± 2 | 126 ± 2
CS(=O)(=O)C=N.S -> CS(=O)(O)=CNS | 207 ± 2 | 162 ± 2
CS(=O)(=O)C=N.S -> CS.N=CS(=O)O | 316 ± 2 | 27 ± 2
C=C/C=C\OC.N=CC(F)(F)F -> CO[C@H]1C=CC[C@H](C(F)(F)F)N1 | 71 ± 4 | -171 ± 4
C[C@H]1CO[C@@]2(CO2)C1 -> C[C@H]1CO[C@H](C=O)C1 | 180 ± 1 | -61 ± 1
C[C@H]1CO[C@@]2(CO2)C1 -> CC1C=C(CO)OC1 | 217 ± 1 | -35 ± 1
C[C@H]1CO[C@@]2(CO2)C1 -> C=C(C)CC1(O)CO1 | 363 ± 1 | 28 ± 1
C[C@H]1CO[C@@]2(CO2)C1 -> CC(/C=C1\CO1)CO | 370 ± 1 | 97 ± 1
C[C@H]1CO[C@@]2(CO2)C1 -> CC(/C=C1/CO1)CO | 382 ± 1 | 102 ± 1
CC[C@@H]1C[C@](N)(C=O)C1 -> CC[C@H]1CC(=N)[C@H](O)C1 | 132 ± 3 | -65 ± 3
CC[C@@H]1C[C@](N)(C=O)C1 -> C=C(CC)C/C(N)=C/O | 281 ± 3 | 8 ± 3
CC[C@@H]1C[C@](N)(C=O)C1 -> CCC1C=C(C=O)C1.N | 288 ± 3 | 80 ± 3
CC[C@@H]1C[C@](N)(C=O)C1 -> CCC1CC(=N)C1.[C-]#[O+].[H][H] | 314 ± 3 | 132 ± 3
CC1=C[C@H]2CN(C)[C@@H]12 -> CC1=CN(C)CC=C1 | 145 ± 9 | -157 ± 2
CC1=C[C@H]2CN(C)[C@@H]12 -> C=NCC1C=C(C)C1 | 167 ± 2 | -54 ± 2
CC1=C[C@H]2CN(C)[C@@H]12 -> C=NC.CC1=CC=C1 | 256 ± 3 | 200 ± 2
CSN1CCC[SiH](C)C1 -> C=S.C[SiH]1CCCNC1 | 225 ± 3 | 91 ± 3
CSN1CCC[SiH](C)C1 -> CS.C[SiH]1CCC=NC1 | 257 ± 9 | 40 ± 3
CSN1CCC[SiH](C)C1 -> C=CC[SiH](C)CNSC | 310 ± 3 | 62 ± 3
CSN1CCC[SiH](C)C1 -> CC[SiH]1CCCN1SC | 326 ± 3 | -72 ± 3
CSN1CCC[SiH](C)C1 -> C=C[SiH](C)CN=C.CS | 326 ± 9 | 128 ± 3
C=CC(=C)C.N=CC(=O)O -> C=CC(C)(C)OC(=O)C=N | 126 ± 3 | -53 ± 3
C=CC(=C)C.N=CC(=O)O -> CC1=CCC(O)(C=N)OC1 | 156 ± 3 | -50 ± 3
C=CC(=C)C.N=CC(=O)O -> C=CC1(C)COC(O)=CN1 | 191 ± 3 | 9 ± 3